Easiest reactions found, calculated (gas phase, no zero-point energy; products apart; closed-shell steps only; from a machine-learned potential)

reactant: C=CC(C)C(=S)CCl
product: C=C[C@]1(C)S[C@H]1CCl
reaction energy: -14 ± 2 kJ/mol
barrier: 203 ± 2 kJ/mol

reactant: C=CC(C)C(=S)CCl
product: C[C@H]1[C@H]2CS[C@@]12CCl
reaction energy: 31 ± 2 kJ/mol
barrier: 210 ± 9 kJ/mol

reactant: C=CC(C)C(=S)CCl
product: C[C@H]1S/C(=C/Cl)[C@@H]1C
reaction energy: -23 ± 2 kJ/mol
barrier: 228 ± 9 kJ/mol

reactant: C=CC(C)C(=S)CCl
product: C=CC(C)/C(S)=C\Cl
reaction energy: 12 ± 2 kJ/mol
barrier: 231 ± 2 kJ/mol

reactant: C=CC(C)C(=S)CCl
product: CC1CCS/C1=C\Cl
reaction energy: -84 ± 2 kJ/mol
barrier: 256 ± 2 kJ/mol

reactant: C=CC(C)C(=S)CCl
product: CC1CCS/C1=C/Cl
reaction energy: -81 ± 2 kJ/mol
barrier: 260 ± 3 kJ/mol

reactant: CC/N=C(\CP(N)F)C(C)C
product: CC/N=C(\CP=N)C(C)C.F
reaction energy: 198 ± 3 kJ/mol
barrier: 254 ± 3 kJ/mol

reactant: CC/N=C(\CP(N)F)C(C)C
product: C=C.CC(C)C(=N)CP(N)F
reaction energy: 88 ± 3 kJ/mol
barrier: 288 ± 3 kJ/mol

reactant: C#C[C@](O)(CC)[C@H]1C[C@@H]1CC
product: C=C.C=C=C(O)[C@H]1C[C@@H]1CC
reaction energy: 108 ± 2 kJ/mol
barrier: 253 ± 2 kJ/mol

reactant: C#C[C@](O)(CC)[C@H]1C[C@@H]1CC
product: C=C=C(O)CC.CCC1C=C1
reaction energy: 213 ± 2 kJ/mol
barrier: 310 ± 2 kJ/mol

reactant: C#C[C@](O)(CC)[C@H]1C[C@@H]1CC
product: C#CC(O)(CC)C/C=C/CC
reaction energy: -24 ± 2 kJ/mol
barrier: 326 ± 9 kJ/mol

reactant: C/C=C(\BN)CC
product: CC[C@H]1B(N)[C@@H]1C
reaction energy: 73 ± 2 kJ/mol
barrier: 331 ± 2 kJ/mol

reactant: C/C=C(\BN)CC
product: B=N.C/C=C/CC
reaction energy: 147 ± 2 kJ/mol
barrier: 355 ± 2 kJ/mol

reactant: C/C=C(\BN)CC
product: C/C=C/CCBN
reaction energy: 14 ± 2 kJ/mol
barrier: 432 ± 2 kJ/mol